Calculated reactions (gas phase, electronic energies; ±0.7 kcal/mol)

CC[C:1](N)(C(C#N)=[O:4])[S:2][CH3:3]>>CC/[C:1](N)=C(\C#N)[OH:4].[S:2]=[CH2:3]
broken C1–S2, C3–H5; formed O4–H5
barrier 36.4 kcal/mol

CC[C:1](N)(C(C#N)=[O:4])[S:2][CH3:3]>>CC/[C:1](N)=C(/C#N)[OH:4].[S:2]=[CH2:3]
broken C1–S2, C3–H5; formed O4–H5
barrier 40.1 kcal/mol

CC(C)=[C:1]=C(/N=C/F)[SH:2]>>CC(C)=[CH:1]C(/N=C/F)=[S:2]
broken S2–H3; formed C1–H3
barrier 39.4 kcal/mol

CC(C)=[C:1]=C(/N=[CH:3]/F)[SH:2]>>CC(C)=[C:1]1/C(=N/[CH2:3]F)[S:2]1
broken S2–H4; formed C1–S2, C3–H4
barrier 48.1 kcal/mol

CC([CH3:1])=[C:2]=C(S)/[N:3]=[CH:4]/F>>CC(=[CH2:1])[C:2]1=C(S)[N:3]1[CH2:4]F
broken C1–H5; formed C2–N3, C4–H5
barrier 63.3 kcal/mol

C[C:2](=C=C(/N=C/F)[SH:3])[CH3:1]>>C[C:2]#CC(/N=C/F)=[S:3].[CH4:1]
broken C1–C2, S3–H4; formed C1–H4
barrier 76.1 kcal/mol